Calculated relative energies of isomers, kJ/mol (electronic energies, gas phase; best shapes found; from a machine-learned potential, ±3 kJ/mol)

CC1=C(C)C(Cl)C(=O)N1  0
CC1=NC(=O)[C@H](Cl)[C@H]1C  22
CC1=C(C)C(Cl)C(O)=N1  51
CC1=[NH+]C([O-])=C(Cl)C1C  137